Computed activation energies (gas phase, electronic energies; relative to separate molecules; closed-shell steps only)

# CC(Br)OC(F)(F)F.[CH2-][S+](C)C

| product | barrier (kJ/mol) | kind |
|---|---|---|
| CC(C[S+](C)C)OC(F)(F)F.[Br-] | 94 ± 4 | substitution at carbon |
| CC(Br)OC(F)(F)[CH-][S+](C)C.F | 260 ± 4 |  |

* * *

# CN1C[C@@](N)(O)[C@@]1(C)F

| product | barrier (kJ/mol) | kind |
|---|---|---|
| CN1CC(=O)C1(C)F.N | 184 ± 3 | loss of ammonia |
| CN(C)C(C)(F)C(N)=O | 262 ± 3 |  |
| C=C(F)C(N)(O)CNC | 304 ± 3 |  |
| CN1C=C(N)C1(C)F.O | 328 ± 3 | loss of water |

* * *

# COCCC(N)(Cl)/C=N/N

| product | barrier (kJ/mol) | kind |
|---|---|---|
| COCC/C(N)=C/N=[NH2+].[Cl-] | 70 ± 3 | dissociation |
| COCCC(N)(Cl)C#N.N | 255 ± 3 | loss of ammonia |
| COCC/C(Cl)=C\N=N.N | 296 ± 3 | loss of ammonia |

* * *

# ClC1CCSS1.NC(=S)C1=CC1

| product | barrier (kJ/mol) | kind |
|---|---|---|
| N/C(S)=C1/C[C@@H]1[C@]1(Cl)CCSS1 | 251 ± 4 | addition |

* * *

# C=NC(=O)C(=C)N(C)O

| product | barrier (kJ/mol) | kind |
|---|---|---|
| C/[N+](O)=C1/CCN=C1[O-] | 119 ± 3 | ring closure (ring of 5) |
| C=NC1(O)ON(C)C1=C | 204 ± 3 |  |
| C#[N+]/C([O-])=C(\C)N(C)O | 238 ± 3 | [1,5] hydrogen shift |
| C=NC(=C)C(=O)N=C.O | 254 ± 3 | loss of water |
| C=C=NC.C=NC(=O)O | 271 ± 3 |  |
| C#CN(C)O.CN=C=O | 277 ± 3 |  |
| C.C=NC(=O)C(=C)N=O | 459 ± 3 | loss of methane |

* * *

# C=NC/C=C/C(C)F

| product | barrier (kJ/mol) | kind |
|---|---|---|
| C#N.C=CCC(C)F | 190 ± 2 | loss of hydrogen cyanide |
| C=C/C=C/CN=C.F | 246 ± 2 | loss of hydrogen fluoride |
| C#CC(C)F.C=NC | 297 ± 2 |  |
| C=N/C=C\C=C/C.F | 303 ± 2 | loss of hydrogen fluoride |
| C=NCC=C=CC.F | 305 ± 2 | loss of hydrogen fluoride |
| C=N/C=C/CC(C)F | 323 ± 2 | [1,3] hydrogen shift |

* * *

# CCCC1NSC1=O

| product | barrier (kJ/mol) | kind |
|---|---|---|
| CCCC=N.O=C=S | 214 ± 9 | retro-[2+2] cycloaddition |
| O=C1CCCC1NS | 288 ± 3 |  |
| C=CC.OC1=CNS1 | 297 ± 3 | loss of propene |

* * *

# C=C1ON(C)C1=C=O.C[C@@H]1S[C@]1(C)F

| product | barrier (kJ/mol) | kind |
|---|---|---|
| CC1=C(C(=O)[C@@]2(C)S[C@]2(C)F)N(C)O1 | 192 ± 4 | addition |
| CC1=C(C(=O)C[C@]2(F)S[C@H]2C)N(C)O1 | 215 ± 4 | addition |